Easiest reactions found, calculated (electronic energies, gas phase; products apart; closed-shell steps only; from a machine-learned potential)

# C[SiH2]C(=C=CO)SC
* C=S.C[SiH2]C#CCO, reaction energy 26.7 ± 0.6 kcal/mol, barrier 43.5 ± 0.6 kcal/mol
* CS.C[SiH2]C#CC=O, reaction energy 13.9 ± 0.6 kcal/mol, barrier 44.2 ± 0.6 kcal/mol  (loss of methanethiol)
* C[SiH2]/C(=C\C=O)SC, reaction energy -22.7 ± 0.6 kcal/mol, barrier 44.7 ± 0.6 kcal/mol  ([1,3] hydrogen shift)
* C[SiH2]/C(=C/C=O)SC, reaction energy -19.5 ± 0.6 kcal/mol, barrier 48.5 ± 0.6 kcal/mol  ([1,3] hydrogen shift)
* C=[SiH2].CSC#CCO, reaction energy 60.7 ± 0.6 kcal/mol, barrier 66.7 ± 0.6 kcal/mol
* CSC1=C=CO[SiH]1C.[H][H], reaction energy 22.7 ± 0.6 kcal/mol, barrier 73.8 ± 0.6 kcal/mol  (loss of hydrogen)

# C/C=C1\CCNN=C1C
* CCC1=C(C)N=NCC1, reaction energy 10.1 ± 0.6 kcal/mol, barrier 63.6 ± 0.6 kcal/mol  ([1,5] hydrogen shift)
* C=C.CC=C=C(C)N=N, reaction energy 63.4 ± 0.6 kcal/mol, barrier 83.7 ± 0.6 kcal/mol  (retro-[4+2] cycloaddition)
* C=N/N=C(C)\C(C)=C\C, reaction energy 19.8 ± 0.7 kcal/mol, barrier 87.4 ± 2.1 kcal/mol
* C=C/C(=C\C)C(C)N=N, reaction energy 27.1 ± 0.6 kcal/mol, barrier 93.5 ± 0.6 kcal/mol

# CC(C)CCCC(C)N
* C=CCCCC(C)C.N, reaction energy 16.4 ± 0.6 kcal/mol, barrier 74.6 ± 0.6 kcal/mol  (loss of ammonia)
* C/C=C\CCC(C)C.N, reaction energy 15.2 ± 0.6 kcal/mol, barrier 77.3 ± 0.6 kcal/mol  (loss of ammonia)
* C.CC(C)CCCC=N, reaction energy 15.5 ± 0.6 kcal/mol, barrier 86.1 ± 2.1 kcal/mol  (loss of methane)
* CC=N.CCCC(C)C, reaction energy 17.3 ± 0.6 kcal/mol, barrier 101.8 ± 0.6 kcal/mol